Computed reactions and their energies (electronic energies, gas phase; relative to separate molecules; machine-learned potential, ±0.6 kcal/mol)

C1=CC1.c1ccncc1
- C1=C[C@@H]2N=C[C@H]1[C@@H]1C[C@@H]12: reaction energy -28.2 kcal/mol  ([4+2] cycloaddition)
- C1=CC(C2C=C2)CC=N1: reaction energy 7.8 kcal/mol  (addition)
- C1=CC(C2C=C2)CN=C1: reaction energy 8.1 kcal/mol  (addition)
- C1=CC(C2C=C2)N=CC1: reaction energy 7.9 kcal/mol  (addition)
- C1=CC=CC(C2CC2)N=1: reaction energy 20.4 kcal/mol  (addition)